Isomers, calculated energies in kJ/mol (gas phase, electronic energies; best shapes found; ±3 kJ/mol)

| isomer | energy |
|---|---|
| CC(=O)[C@H]1C[C@@H]1/C=C/B(O)O | 0 |
| CC(=O)[C@H]1C[C@@H]1/C=C\B(O)O | 10 |
| CC(=O)CCC=C=CB(O)O | 13 |

| isomer | energy |
|---|---|
| NN1BC#CCC1 | 0 |
| C#CCCN1BN1 | 22 |
| NN1CCC2=CB21 | 69 |

| isomer | energy |
|---|---|
| CNC(=O)C=N | 0 |
| CN(C=N)C=O | 1 |
| C=NC(O)C=N | 104 |
| C=N[C@H]1O[C@H]1N | 160 |
| CN1OC1C=N | 288 |
| CN1O/C1=C/N | 345 |

| isomer | energy |
|---|---|
| CS/C=C\C(=O)CC(F)F | 0 |
| CS(=O)/C=C\C=C/C(F)F | 144 |
| CS(=O)C=C=CCC(F)F | 180 |
| C[S+](O)C=C=[C-]CC(F)F | 272 |
| [CH2-][S+](O)C=C=CCC(F)F | 308 |
| C[S+](O)C#C[CH-]CC(F)F | 309 |
| C[S+](O)/C=C1/[CH-]C1C(F)F | 324 |

| isomer | energy |
|---|---|
| C=NC(=C)C(C)(C)CCl | 0 |
| CC(C)(CCl)C1=NCC1 | 5 |
| C=N[C@]1(C)C[C@]1(C)CCl | 31 |
| C=N[C@]1(C)[C@H](Cl)C1(C)C | 47 |

| isomer | energy |
|---|---|
| CC(N)(CN)CC(N)=O | 0 |
| CC(N)(CN)CC(=N)O | 54 |
| CC(N)(/C=C(\N)O)CN | 98 |
| CC(N)(/C=C(/N)O)CN | 114 |